Easiest reactions found, calculated (electronic energies, gas phase; reactants and products apart; closed-shell steps only)

product, barrier, reaction energy (kcal/mol)

# CO[C@H]1N=C(SN)N[C@@H]1C
C=O.C[C@@H]1C=N[C@H](SN)N1	57.4 ± 0.7	26.3 ± 0.7  (loss of formaldehyde)
COC(C)/C=N\C(=N)SN	74.5 ± 0.7	17.5 ± 0.7
CC/C(=N\C(=N)SN)OC	77.5 ± 0.7	-1.5 ± 0.7
C[C@H]1N[C@]2(SN)CO[C@H]1N2	78.8 ± 0.7	5.1 ± 0.7
C=CC(NC(=N)SN)OC	80.1 ± 0.7	17.7 ± 0.7
C=CC(/N=C(\N)SN)OC	80.4 ± 0.7	16.9 ± 0.7
C.COC1C=NC(SN)=N1	91.5 ± 2.1	25.0 ± 0.7  (loss of methane)
# COC(=S)C#CN1C=C1O
COC(S)=C=C=NC=C=O	7.3 ± 0.7	-50.4 ± 0.7
COC([S-])=C=C=NC=C=[OH+]	17.1 ± 0.7	-11.4 ± 0.7  (ring opening)
# CC1=C([Si@H](O)[C@H](C)N)[C@@H](C)C1
C=C(C)/C(=C/C)[Si@H](O)[C@H](C)N	35.5 ± 0.8	-4.3 ± 0.8  (ring opening)
# CCC(C)CSC#N
C=C(C)CC.N=C=S	45.4 ± 0.6	15.8 ± 0.6
C=C(C)CC.N#CS	62.5 ± 0.6	24.2 ± 0.6
CCC(C)(C)SC#N	65.1 ± 0.6	-3.5 ± 0.6
C#N.CCC1CSC1	88.6 ± 2.1	25.0 ± 0.6  (loss of hydrogen cyanide)
C#N.CCC(C)C=S	104.8 ± 2.1	24.6 ± 0.6  (loss of hydrogen cyanide)
# O=C=C(F)[C@]12C[C@H]1S2
[O+]#C/C(F)=C1\CC1[S-]	24.0 ± 2.1	23.4 ± 2.1  (ring opening)
C=CC1=C(F)C(=O)S1	31.9 ± 0.6	-45.3 ± 0.6
C=C(C=S)C(F)=C=O	35.1 ± 0.6	-30.8 ± 0.6
# C=NNSCC.CC(C)N[SiH3]
C=NN([SiH2]NC(C)C)SCC.[H][H]	44.1 ± 0.8	-10.7 ± 0.8
C=N.CCSN[SiH2]NC(C)C	54.6 ± 0.8	-42.9 ± 0.8